Lowest calculated barriers found (gas phase, no zero-point energy; products apart; closed-shell steps only)

**N#CCCC(=O)/C=C/C(F)F**

| product | barrier (kJ/mol) | reaction energy (kJ/mol) | kind |
|---|---|---|---|
| O=C1CC=C=NC(C(F)F)C1 | 266 ± 3 | 109 ± 3 |  |
| N#CCCC(O)=C=CC(F)F | 298 ± 3 | 97 ± 3 | [1,3] hydrogen shift |
| FC(F)C1C=C2CCC(=N1)O2 | 321 ± 3 | 247 ± 3 |  |
| F.N#CCCC(=O)C=C=CF | 353 ± 3 | 153 ± 3 | loss of hydrogen fluoride |
| N=C1CCC(=C=CC(F)F)O1 | 377 ± 3 | 99 ± 3 |  |
| O=C(/C=C/C(F)F)CC1C=N1 | 380 ± 9 | 186 ± 3 |  |